Calculated reaction energies (gas phase, electronic energies; reactants and products apart; from a machine-learned potential, ±0.03 eV)

CC1CC2=C(ON1)[N:1](C)[C:2]2=O → CC1CC(=[C:2]=O)/C(=[N:1]/C)ON1 (ring opening): broken N1–C2; ΔE -0.47 eV

CN1C(=O)C2=C1[O:3][NH:4][CH:1](C)[CH2:2]2 → CN1C(=O)C(=[CH2:2])C1=[O:3].C[CH:1]=[NH:4] (retro-[4+2] cycloaddition): broken C1–C2, O3–N4; ΔE -1.77 eV

C1CN[C:2](=[O:1])C1.NS[NH:3]C1=[CH:4]C1 → NS/[N:3]=C1\C[C@H:4]1[C@:2]1([OH:1])CCCN1 (addition): broken N3–H5; formed O1–H5, C2–C4; ΔE -0.62 eV

C1C[CH2:2]C(=[O:1])N1.NSN[C:3]1=[CH:4]C1 → NSN[C@H:3]1C[C@@H:4]1[O:1]C1=[CH:2]CCN1 (addition): broken C2–H5; formed O1–C4, H5–C3; ΔE -0.39 eV

ClC1=[CH:1][NH:2]1.FC1C=N[CH:4]=[CH:3]1 → F[C@H]1C=N[C@H:4]([C@@H:1]2C(Cl)=[N:2]2)[CH2:3]1 (addition): broken N2–H5; formed C1–C4, H5–C3; ΔE -2.94 eV

Cl[C:1]1=[CH:2]N1.FC1[CH:3]=CN=[CH:4]1 → F[C@@H]1[C@@H:3]2C=N[C@H:4]1[C@:1]1(Cl)N[C@@H:2]12 ([4+2] cycloaddition): formed C1–C4, C2–C3; ΔE -3.30 eV

Cl[C:1]1=C[NH:2]1.FC1C=N[CH:4]=[CH:3]1 → F[C@H]1C=N[C@H:4]([C@:1]2(Cl)C=[N:2]2)[CH2:3]1 (addition): broken N2–H5; formed C1–C4, H5–C3; ΔE -3.03 eV

Cl[C:1]1=C[NH:2]1.FC1C=N[CH:4]=[CH:3]1 → F[C@H]1C=N[C@H:4]([C@@:1]2(Cl)C=[N:2]2)[CH2:3]1 (addition): broken N2–H5; formed C1–C4, H5–C3; ΔE -2.97 eV